Loss of water: 10 computed examples (gas phase, no zero-point energy; products apart; closed-shell steps only)

(barrier, reaction energy; kJ/mol)
CNSC(C)(N)O → CNSC(C)=N.O: 198 ± 2, 28 ± 2
CC(C)(O)CC(N)F → CC(C)=CC(N)F.O: 287 ± 2, 64 ± 2
CSC(O)(S)C(N)=C=O → CSC(=S)C(N)=C=O.O: 148 ± 3, -29 ± 3
C=CN(O)CC(O)CC → C=C/N=C/C(O)CC.O: 326 ± 3, -116 ± 3
NC(O)C1=CCO1 → N=CC1=CCO1.O: 225 ± 2, 56 ± 2
CCC(O)CCCl → CC/C=C\CCl.O: 302 ± 2, 63 ± 2
CN(O)COC([SiH3])Br → C/N=C\OC([SiH3])Br.O: 264 ± 2, -115 ± 2
CN(O)COC([SiH3])Br → C=NCOC([SiH3])Br.O: 270 ± 2, -87 ± 2
CC1=CC=C=C1C(O)O → CC1=CC=C=C1C=O.O: 194 ± 8, 23 ± 9
C[C@H]1CC=C(Cl)[C@@H]1O → CC1C=CC(Cl)=C1.O: 285 ± 2, 45 ± 2